Computed reactions, easiest found (electronic energies, gas phase; reactants and products apart; closed-shell steps only; machine-learned potential)

Reactant: CCC(O)(Cl)C#C/C=C/S
Product: CCC(=O)C#C/C=C/S.Cl
Barrier: 122 ± 3 kJ/mol
Reaction energy: 22 ± 3 kJ/mol

Reactant: CCC(O)(Cl)C#C/C=C/S
Product: CCC(O)(Cl)C#CCC=S
Barrier: 243 ± 3 kJ/mol
Reaction energy: 14 ± 3 kJ/mol

Reactant: CCC(O)(Cl)C#C/C=C/S
Product: C=C.OC(Cl)=C=C/C=C/S
Barrier: 270 ± 3 kJ/mol
Reaction energy: 141 ± 3 kJ/mol

Reactant: CCC(O)(Cl)C#C/C=C/S
Product: CCC1(Cl)OC1=C=CCS
Barrier: 305 ± 3 kJ/mol
Reaction energy: 101 ± 3 kJ/mol

Reactant: CCC(O)(Cl)C#C/C=C/S
Product: C/C=C(\Cl)C#C/C=C/S.O
Barrier: 318 ± 3 kJ/mol
Reaction energy: 52 ± 3 kJ/mol

Reactant: CCC(O)(Cl)C#C/C=C/S
Product: C[C@H]1C(=C=CCS)[C@]1(O)Cl
Barrier: 330 ± 3 kJ/mol
Reaction energy: 88 ± 3 kJ/mol


Reactant: C/N=C\C(Br)=C/CC#N
Product: C=N/C=C(/Br)CCC#N
Barrier: 155 ± 3 kJ/mol
Reaction energy: -27 ± 3 kJ/mol

Reactant: C/N=C\C(Br)=C/CC#N
Product: CN/C=C(Br)\C=C\C#N
Barrier: 179 ± 3 kJ/mol
Reaction energy: -27 ± 3 kJ/mol

Reactant: C/N=C\C(Br)=C/CC#N
Product: Br.C=NC=C=CCC#N
Barrier: 243 ± 3 kJ/mol
Reaction energy: 125 ± 3 kJ/mol


Reactant: O=C=C1CC1P.O=C=C=NCS
Product: O=C1C(=NCS)C(=O)C12CC2P
Barrier: 2 ± 4 kJ/mol
Reaction energy: -265 ± 4 kJ/mol


Reactant: F[CH+]c1ccccc1
Product: F[C@H]1[CH+]C=C[C@@H]2C=C21
Barrier: 298 ± 2 kJ/mol
Reaction energy: 292 ± 2 kJ/mol

Reactant: F[CH+]c1ccccc1
Product: F[CH+][C@@]12C=C[C@H]1C=C2
Barrier: 347 ± 2 kJ/mol
Reaction energy: 323 ± 2 kJ/mol


Reactant: CCC1=C(S)CCC1(C)C
Product: CCC1C(=S)CCC1(C)C
Barrier: 204 ± 3 kJ/mol
Reaction energy: 3 ± 3 kJ/mol

Reactant: CCC1=C(S)CCC1(C)C
Product: CC[C@]12S[C@H]1CCC2(C)C
Barrier: 219 ± 9 kJ/mol
Reaction energy: -11 ± 3 kJ/mol

Reactant: CCC1=C(S)CCC1(C)C
Product: C.C=C1C(=S)CCC1(C)C
Barrier: 274 ± 3 kJ/mol
Reaction energy: 68 ± 3 kJ/mol

Reactant: CCC1=C(S)CCC1(C)C
Product: CCC(=C=S)C(C)(C)CC
Barrier: 311 ± 3 kJ/mol
Reaction energy: 88 ± 3 kJ/mol

Reactant: CCC1=C(S)CCC1(C)C
Product: C.CCC1=C(C)CC=C1S
Barrier: 326 ± 3 kJ/mol
Reaction energy: 70 ± 3 kJ/mol


Reactant: C/C=C(\C(C)(C)O)C(C)(O)Br
Product: C/C(O)=C(\C(C)Br)C(C)(C)O
Barrier: 103 ± 3 kJ/mol
Reaction energy: 0 ± 3 kJ/mol

Reactant: C/C=C(\C(C)(C)O)C(C)(O)Br
Product: Br.C/C=C(/C(C)=O)C(C)(C)O
Barrier: 125 ± 4 kJ/mol
Reaction energy: 45 ± 3 kJ/mol

Reactant: C/C=C(\C(C)(C)O)C(C)(O)Br
Product: CCC(Br)(C(C)=O)C(C)(C)O
Barrier: 242 ± 3 kJ/mol
Reaction energy: -29 ± 3 kJ/mol

Reactant: C/C=C(\C(C)(C)O)C(C)(O)Br
Product: C.C/C=C(\C(C)=O)C(C)(O)Br
Barrier: 362 ± 3 kJ/mol
Reaction energy: 30 ± 3 kJ/mol

Reactant: C/C=C(\C(C)(C)O)C(C)(O)Br
Product: C/C=C/C(C)(O)Br.CC(C)=O
Barrier: 378 ± 3 kJ/mol
Reaction energy: 45 ± 3 kJ/mol


Reactant: CCC(CS)C(=S)C(C)C
Product: CC[C@H]1CS[C@]1(S)C(C)C
Barrier: 166 ± 3 kJ/mol
Reaction energy: 4 ± 3 kJ/mol

Reactant: CCC(CS)C(=S)C(C)C
Product: CCC1CS[SH+][C-]1C(C)C
Barrier: 184 ± 3 kJ/mol
Reaction energy: 140 ± 3 kJ/mol


Reactant: C=CC(=N)SC.C=CCCCS
Product: CSC1=CCCC(CCCS)N1
Barrier: 119 ± 4 kJ/mol
Reaction energy: -145 ± 4 kJ/mol

Reactant: C=CC(=N)SC.C=CCCCS
Product: C=CCC[C@H](S)[C@@H](C)C(=N)SC
Barrier: 374 ± 4 kJ/mol
Reaction energy: -92 ± 4 kJ/mol